Calculated relative energies of isomers, kcal/mol (electronic energies, gas phase; best shapes found; ±0.6 kcal/mol)

CC(=O)OCOC(=O)CN[N+](=O)[O-] < CC(=O)OCOC(=O)C/N=[N+](\[O-])O < CC(=O)OCOC(=O)CO[N+](=N)[O-] < CC(=O)OCOOC(=O)CNN=O
0.0, 9.7, 17.3, 39.0

---

C=C(CC)C1=NCC=C1 < C=C1CCC(=C)C1=NC < C=NC1=C(CC)CC1=C < C#C/C(=N\C)C(=C)CC < C=C=C(N=C)C(=C)CC
0.0, 11.4, 32.4, 38.2, 41.1